Loss of ketene: 10 computed examples (gas phase, electronic energies; products apart; closed-shell steps only; ±0.6 kcal/mol)

barrier, reaction energy in kcal/mol
CC(=O)N/C=C(\F)C(C)Cl>>C=C=O.C[C@H](Cl)[C@@H](F)C=N  85  42
C=COC(Br)=C=C(Cl)Cl>>C=C=O.ClC(Cl)C#CBr  62  11
C=C(O)CCCC>>C=C=O.CCCC  90  17
CC(=O)N=C=NCN>>C=C=O.N=C=NCN  74  32
CC/C=N/C(C)C(C)=O>>C/C=N/CCC.C=C=O  72  29
C=C(O)SC(C)N(C)CC>>C=C=O.CCN(C)C(C)S  46  13
N/C=C/C(C=C=O)CO>>C=C=O.N=C/C=C\CO  87  18
C=C(N)NC(C)=O>>C=C=O.CC(=N)N  65  29
C#COCCC(C)O>>C=C=O.C=CC(C)O  34  -16
C/N=C(\N)C(C)C(C)=O>>C/C=C(\N)NC.C=C=O  46  40